Isomers, calculated energies in eV (gas phase, no zero-point energy; best shapes found; from a machine-learned potential, ±0.03 eV)

C=C/C(O)=C(/N)C(=C)N  0.00
C=C(N)C(N)CC=C=O  0.11
C=C/C(O)=C(\N)C(=C)N  0.11
CC(=N)C1(N)CC=C1O  0.27
C=C(N)C1(N)CC=C1O  0.51
C=C1N[C@@]2(O)CC[C@@]12N  0.62
C=C(N)[C@@]12CC[C@]1(O)N2  0.78
C[C@@]1(N)[C@@]2(N)C=C[C@@]12O  1.78